Easiest reactions found, calculated (electronic energies, gas phase; reactants and products apart; closed-shell steps only; machine-learned potential)

Start: C=CC1=C(C)C(C)CCCO1

| product | barrier (kcal/mol) | reaction energy (kcal/mol) |
|---|---|---|
| C=C1/C(=C\C)OCCCC1C | 39 ± 1 | 1 ± 1 |
| C=CC[C@H](C)[C@@H](C)C(=O)C=C | 56 ± 1 | 0 ± 1 |
| C=CC[C@H](C)[C@H](C)C(=O)C=C | 58 ± 1 | 2 ± 1 |
| C/C=C1\OCCC[C@H]2C[C@@]12C | 87 ± 1 | 6 ± 1 |
| C[C@H]1CCCO[C@@]23C[C@@H]2[C@]13C | 88 ± 1 | 43 ± 1 |

Start: O=C1C=CCO1.SC1CCNS1

| product | barrier (kcal/mol) | reaction energy (kcal/mol) |
|---|---|---|
| O[C@]1(S[C@H]2CCNS2)C=CCO1 | 40 ± 1 | 4 ± 1 |
| O=C1C[C@H](S[C@H]2CCNS2)CO1 | 47 ± 1 | -21 ± 1 |
| O=C1C[C@H](S[C@@H]2CCNS2)CO1 | 63 ± 1 | -19 ± 1 |
| O=C1OCC[C@H]1N1CC[C@@H](S)S1 | 76 ± 1 | -16 ± 1 |

Start: CCC1(N)CCON1

| product | barrier (kcal/mol) | reaction energy (kcal/mol) |
|---|---|---|
| CCC1=NOCC1.N | 58 ± 1 | 3 ± 1 |
| CCC(=N)CCON | 65 ± 1 | 12 ± 1 |
| CC=O.CCC(=N)N | 65 ± 1 | -25 ± 1 |
| CCC1=CCON1.N | 73 ± 1 | 20 ± 1 |
| C=CC(N)(CC)NO | 88 ± 1 | 12 ± 1 |

Start: C=C(O)N=O.CSN=C(C)C

| product | barrier (kcal/mol) | reaction energy (kcal/mol) |
|---|---|---|
| CS[N+](C/C([O-])=N/O)=C(C)C | 20 ± 1 | -6 ± 1 |

Start: CO[C@]1(Cl)C[C@H]1O

| product | barrier (kcal/mol) | reaction energy (kcal/mol) |
|---|---|---|
| C=C(C=O)OC.Cl | 31 ± 1 | -5 ± 1 |

Start: CNC(N)(C(=O)Cl)C(C)(C)S

| product | barrier (kcal/mol) | reaction energy (kcal/mol) |
|---|---|---|
| C/N=C(\C(=O)Cl)C(C)(C)S.N | 59 ± 1 | 13 ± 1 |
| CN1[C@](N)(C(C)(C)S)[C@@]1(O)Cl | 63 ± 1 | 23 ± 1 |

Start: C/C=N/C(S)NO

| product | barrier (kcal/mol) | reaction energy (kcal/mol) |
|---|---|---|
| C/C=N/C([S-])[NH2+]O | 26 ± 1 | 10 ± 1 |
| C/C=[NH+]/C([S-])NO | 35 ± 1 | 12 ± 1 |

Start: C=C=C(C(C)=S)/C(C)=N\C

| product | barrier (kcal/mol) | reaction energy (kcal/mol) |
|---|---|---|
| C=C/C(C(C)=S)=C(/C)N=C | 30 ± 1 | -8 ± 1 |
| C=N/C(C)=C1/C(=C)SC1C | 47 ± 2 | -10 ± 1 |
| C=NC1(C)C(C)=C1C(C)=S | 53 ± 1 | 15 ± 1 |

Start: CC(F)(/N=C\C#CCl)N1CN1

| product | barrier (kcal/mol) | reaction energy (kcal/mol) |
|---|---|---|
| CC1(F)[N-]C=C=C(Cl)[N+]12CN2 | 28 ± 1 | 21 ± 1 |
| FC1(N2CN2)CN1C=C=CCl | 68 ± 2 | 17 ± 1 |
| CC(Cl)=C=C/N=C(\F)N1CN1 | 77 ± 1 | -12 ± 1 |

Start: C=CC=C=CN.C[Si@H]1N[C@@H]1F

| product | barrier (kcal/mol) | reaction energy (kcal/mol) |
|---|---|---|
| C[Si@@H]1CC=C/C(=C\N)[C@@H](F)N1 | 22 ± 1 | -87 ± 1 |
| C/C=C\C(=C/N)C[Si@H]1N[C@@H]1F | 53 ± 1 | -36 ± 1 |

Start: C[C@]1(O)[C@@H]2CN[C@@]21N

| product | barrier (kcal/mol) | reaction energy (kcal/mol) |
|---|---|---|
| CC1(O)CCNC1=N | 54 ± 2 | -50 ± 1 |
| C[C@@]1(O)C(=N)[C@H]1CN | 60 ± 1 | 1 ± 1 |

Start: CC(C)=C(F)OCN

| product | barrier (kcal/mol) | reaction energy (kcal/mol) |
|---|---|---|
| C=N.CC(C)C(=O)F | 27 ± 1 | -5 ± 1 |
| C=N.CC(C)=C(O)F | 42 ± 1 | 18 ± 1 |